Easiest reactions found, calculated (electronic energies, gas phase; relative to separate molecules; machine-learned potential, ±0.9 kcal/mol)

{"reactant": "CBC.N=Cc1ccc(F)cc1", "reactions_kcal_mol": [{"product": "CB(C)C1C=C(F)C=C/C1=C/N", "barrier": 34.6, "reaction_energy": -3.5, "type": "addition"}, {"product": "CB(C)C1C=C(F)CC=C1C=N", "barrier": 43.9, "reaction_energy": -4.3, "type": "addition"}, {"product": "CB(C)[C@]1(F)C=C[C@@H](C=N)C=C1", "barrier": 47.9, "reaction_energy": 7.3, "type": "addition"}, {"product": "CBC[C@]1(C=N)C=C[C@@H](F)C=C1", "barrier": 71.5, "reaction_energy": 17.4, "type": "addition"}, {"product": "CBC[C@]1(F)C=C[C@@H](C=N)C=C1", "barrier": 74.4, "reaction_energy": 13.9, "type": "addition"}]}